[1,2] shift of a group, calculated (gas phase, electronic energies; closed-shell steps only)

(barrier, reaction energy; kJ/mol)
C=C1C2=C(N)CC1O2 | C=C1[C@@H]2C[C@@]1(N)[C]O2 | 37 ± 2 | -48 ± 2
FCC(NOCl)OCS | [O-][NH+](Cl)C(CF)OCS | 69 ± 9 | -36 ± 3
C/C(=C\S)N(O)PS | C/C(=C\S)N=[PH](O)S | 172 ± 9 | -193 ± 2
CC1(C#CF)C=N1 | CC1=C([C]F)C=N1 | 214 ± 2 | +125 ± 2
CP1NCNSC1(C)CN | CP1NC[NH+]([S-])C1(C)CN | 231 ± 9 | +64 ± 3
C#CCC/C(=N\C[N+](=O)[O-])OC | C#CCC/C(=N\CON=O)OC | 232 ± 4 | +3 ± 4
C[C@@]1(F)CC[C@@H](CO)ON1 | CC1(F)CCC(CO)[NH+]1[O-] | 249 ± 9 | +36 ± 3
OC(CCF)PF | OC=[PH](F)CCF | 260 ± 2 | +103 ± 2
CO/C(C[N+](=O)[O-])=N\CN(C)C | CO/C(CON=O)=N\CN(C)C | 266 ± 4 | +9 ± 4
O=C(F)[C@@]12CNC[C@@H]1S2 | [O-]/C(F)=C1\C2CNC[S+]12 | 277 ± 3 | +172 ± 3